Ring opening: 6 computed examples (gas phase, no zero-point energy; closed-shell steps only; from a machine-learned potential)

(barrier, reaction energy; eV)
C[C@H]1N(O)[C@H]2NN[C@@]12F>>C[C@@H]([N-]O)[C@@]1(F)C=[NH+]N1  1.85 ± 0.09  1.80 ± 0.09
C[C@]12NC[C@H]1C(=O)[C@@H]2Cl>>CC1=[NH+]CC=C([O-])C1Cl  0.91 ± 0.03  0.25 ± 0.03
FC[C@H]1C[C@H]2NN12>>FCC1CC=[NH+][N-]1  1.61 ± 0.09  -0.66 ± 0.02
C=C=NC1=C(CCS)OC1>>C=C=NC(=C)C(=O)CCS  1.22 ± 0.03  -1.13 ± 0.03
CC1=C(C2CN2O)CC1>>C=C(C)C(=C)C1CN1O  1.65 ± 0.03  -0.31 ± 0.03
C=C(O)C(=C)C1CN1>>C=[NH+][CH-]C(=C)C(=C)O  1.70 ± 0.02  0.70 ± 0.02